Easiest reactions found, calculated (gas phase, electronic energies; products apart; closed-shell steps only; from a machine-learned potential)

reaction, barrier, reaction energy (kcal/mol)
CO[C@H]1OCC[C@H](C)O1 -> CO[C]OCCC(C)O | 60.5 ± 0.4 | 35.8 ± 0.4
CO[C@H]1OCC[C@H](C)O1 -> C=CCCOC(O)OC | 71.8 ± 0.4 | 14.9 ± 0.4
CO[C@H]1OCC[C@H](C)O1 -> C=C[C@H](C)O[C@H](O)OC | 82.2 ± 0.4 | 12.1 ± 0.4
CO[C@H]1OCC[C@H](C)O1 -> CCCCOC(=O)OC | 86.5 ± 0.4 | -19.1 ± 0.4
CO[C@H]1OCC[C@H](C)O1 -> C/C=C\COC(O)OC | 86.5 ± 0.4 | 14.9 ± 0.4
C=C(S)C[C@H](C)[C@H](F)CC -> CC[C@@H](F)[C@@H](C)CC(C)=S | 55.2 ± 0.7 | -4.2 ± 0.7
C=C(S)C[C@H](C)[C@H](F)CC -> C=C=S.CCC(F)C(C)C | 77.2 ± 0.7 | 24.0 ± 0.7
C=C=COCCl -> C=C[CH-]/[O+]=C/Cl | 43.1 ± 0.4 | 26.5 ± 2.0
C=C=COCCl -> C#CC.O=CCl | 46.0 ± 0.5 | -4.1 ± 0.4
C=C=COCCl -> C#CCOCCl | 72.2 ± 0.4 | -1.1 ± 0.4
C#CNC(=O)C(O)=S -> O/C([S-])=C1/[NH+]=C=CO1 | 29.7 ± 0.6 | 18.9 ± 0.6
C#CNC(=O)C(O)=S -> C#CNC(=O)C(=O)S | 35.8 ± 0.6 | -1.4 ± 0.6
C#CNC(=O)C(O)=S -> C=C=NC(=O)C(O)=S | 81.6 ± 0.6 | -2.0 ± 0.6
C#CNC(=O)C(O)=S -> O.O=C1[C]SC=C=N1 | 85.7 ± 0.6 | 57.1 ± 0.6
C=C(C)C(N)N(O)CC -> CC(C)=CN.CCN=O | 49.2 ± 0.6 | 21.1 ± 0.6
C=C(C)C(N)N(O)CC -> C=C(C)C(N)/N=C\C.O | 64.2 ± 0.6 | -20.6 ± 0.6
C=C(C)C(N)N(O)CC -> C=C.C=C(C)C(N)NO | 74.4 ± 0.6 | 23.8 ± 0.6
CC1=CN1OC=N -> CC1=NC1NC=O | 7.9 ± 0.5 | -73.0 ± 0.5
CC1=CN1OC=N -> CC1(NC=O)C=N1 | 11.4 ± 0.5 | -67.7 ± 0.5
CC1=CN1OC=N -> CC1=NC1.N=C=O | 12.9 ± 0.5 | -60.6 ± 0.5
CC1=CN1OC=N -> CC1(OC=N)C=N1 | 13.4 ± 0.5 | -51.5 ± 0.5
CC1=CN1OC=N -> CC1=NC1OC=N | 14.9 ± 0.5 | -55.3 ± 0.5
CC1=CN1OC=N -> CC1C=N1.N=C=O | 16.0 ± 0.5 | -55.4 ± 0.5